Loss of nitrogen, calculated reaction energy and barrier (electronic energies, gas phase; relative to separate molecules; products apart, ions in contact; closed-shell steps only)

(reaction energy, barrier; kJ/mol)
C=NC(C)(N)N=N → C/N=C(/C)N.N#N: -262 ± 2, 42 ± 2
C=NC(C)(N)N=N → C/N=C(\C)N.N#N: -256 ± 2, 45 ± 2
Cc1ccc(CC([O-])(N=[N+]=[N-])OO)cc1 → Cc1ccc(C/N=C(/[O-])OO)cc1.N#N: -181 ± 4, 232 ± 4
C#CC(O)(C=N)N=N → C#C/C(O)=C/N.N#N: -240 ± 2, 62 ± 3
CS(=O)(=O)Cl.[N-]=[N+]=N → CS(=O)Cl.N#N.N=O: 27 ± 2, 341 ± 3
C#CC(O)(C=N)N=N → C=C=C(O)C=N.N#N: -257 ± 2, 32 ± 2
O=C(O)CS(=O)(=O)Cl.[N-]=[N+]=N → N#N.N=O.O=C(O)CS(=O)Cl: 13 ± 3, 333 ± 3